Calculated reactions (gas phase, no zero-point energy; relative to separate molecules; closed-shell steps only; machine-learned potential)

reaction, barrier (kcal/mol)
C=CC(C)CCN>>C[C@@H]1CCN[C@H]1C  54.1 ± 0.5
C=CC(C)CCN>>CC1CCNCC1  63.1 ± 0.5
C=CC(C)CCN>>C[C@H]1[C@H](C)C[C@@H]1N  65.0 ± 2.1
C=CC(C)CCN>>C=CC(C)C=C.N  73.8 ± 0.5
C=CC(C)CCN>>C=CC(=C)C.CN  85.0 ± 2.1
BC(C)=C=C=C.FC1=N[C@@H]2C[C@H]12>>[BH2-]=C(C)C#CC[N+]1=C(F)[C@H]2C[C@H]21  20.4 ± 0.8
C[C@@H]1C[C@]1(CN)CO>>C=CCC(CN)CO  80.8 ± 2.1
C[C@@H]1C[C@]1(CN)CO>>CC(C)/C(=C\N)CO  83.9 ± 2.1
CN(C=N)OCN>>C=NC=N.NCO  65.6 ± 0.5
CN(C=N)OCN>>CN=C=N.NCO  78.9 ± 0.5
CC[C@@](N)(O)[C@@H](C)Br>>CCC(=O)C(C)Br.N  42.8 ± 0.6
CC[C@@](N)(O)[C@@H](C)Br>>CCC(=N)C(C)Br.O  60.2 ± 0.6
CC[C@@](N)(O)[C@@H](C)Br>>CCBr.CCC(N)=O  75.0 ± 0.6
C=C=C=C(O)SC#CC=S>>C=C(C#CO)C(=C=S)C=S  26.0 ± 0.7
C=C=C=C(O)SC#CC=S>>OC1=[S+][C-]=C(C=S)CC#C1  31.4 ± 0.8
C=C=C=C(O)SC#CC=S>>C=C=C=C=O.S=C=CC=S  35.7 ± 0.7
C=C=C=C(O)SC#CC=S>>CC#CC(=O)SC#CC=S  40.3 ± 0.7
C=C=C=C(O)SC#CC=S>>C=C=C=C=O.S=CC#CS  49.8 ± 0.7
C=C(C)C1(C)CCCC1=C>>C#CCCCC(C)=C(C)C  64.8 ± 0.4
C=C(C)C1(C)CCCC1=C>>C[C@@H]1CCC2=CCC[C@]21C  67.9 ± 2.0
C=C(C)C1(C)CCCC1=C>>C#CC.CC1=C(C)CCC1  69.4 ± 0.4
C=C(C)C1(C)CCCC1=C>>C#CCCCC(C)C(=C)C  113.5 ± 0.4
CC(P)(S)SNO>>CC(P)([S-])[SH+]NO  42.6 ± 0.5
CC(P)(S)SNO>>CC(=P)SNO.S  54.1 ± 0.5
CC(P)(S)SNO>>CC(P)(S)S.N=O  58.8 ± 0.5
CC(P)(S)SNO>>CC(=P)S.ONS  62.9 ± 2.1